Computed reactant, transition state and product (electronic energies, gas phase; machine-learned potential, ±0.03 eV)

C=CCC(=O)/N=C\C1CO1 → C=CC[C@H](N=C=O)[C@@H]1CO1 ([3,3] sigmatropic shift)

Start (Å)
C 1.33 0.66 -1.58
C 0.01 -0.01 -1.89
O -0.84 0.48 -2.60
N -0.11 -1.30 -1.34
C -0.82 -1.52 -0.31
C 1.25 1.31 -0.23
C 1.89 0.87 0.86
C -1.57 -0.52 0.47
C -1.54 -0.62 1.94
O -2.68 -1.06 1.20
H 1.52 1.40 -2.35
H 2.13 -0.09 -1.58
H -0.89 -2.55 0.05
H 0.60 2.18 -0.15
H 2.54 0.01 0.81
H 1.79 1.37 1.81
H -1.76 0.44 0.01
H -0.96 -1.40 2.40
H -1.69 0.28 2.52

Saddle point (Å), 1.17 eV above the start
C 1.32 0.74 -1.73
C -0.10 -0.21 -2.12
O -0.55 0.05 -3.20
N -0.26 -1.15 -1.22
C -0.26 -0.98 0.11
C 1.24 1.02 -0.34
C 1.38 -0.02 0.57
C -1.32 -0.12 0.73
C -1.57 -0.18 2.17
O -2.44 -0.85 1.25
H 1.22 1.58 -2.40
H 2.10 0.04 -2.03
H -0.05 -1.88 0.68
H 0.77 1.94 -0.02
H 2.05 -0.83 0.31
H 1.27 0.18 1.63
H -1.59 0.77 0.18
H -0.97 -0.84 2.78
H -2.01 0.67 2.68

Product (Å), -0.55 eV from the start
C 1.87 1.20 -1.60
C -0.65 -0.79 -2.15
O -0.87 -0.38 -3.23
N -0.45 -1.35 -1.11
C -0.17 -0.93 0.25
C 1.22 1.06 -0.45
C 1.18 -0.21 0.33
C -1.30 -0.10 0.79
C -1.63 -0.14 2.21
O -2.44 -0.81 1.24
H 1.85 2.13 -2.15
H 2.43 0.38 -2.03
H -0.13 -1.84 0.85
H 0.67 1.91 -0.05
H 1.95 -0.90 -0.03
H 1.38 -0.02 1.39
H -1.54 0.80 0.23
H -1.07 -0.80 2.86
H -2.09 0.72 2.68

Changing bonds at start, saddle and product (Å; atoms numbered as listed): C1–C2 1.52, 1.75, 3.26; C5–C7 3.80, 1.95, 1.54


CC(=O)/N=C/Oc1ccccc1 → C=C(O)/N=C/Oc1ccccc1 ([1,3] hydrogen shift)

Start (Å)
C -1.79 -1.93 2.45
C -0.44 -2.20 1.86
O 0.17 -3.24 2.03
N 0.02 -1.15 1.03
C 1.28 -1.00 1.02
O 1.92 -0.10 0.27
C 1.14 0.66 -0.61
C 0.69 0.09 -1.79
C -0.02 0.89 -2.68
C -0.29 2.22 -2.38
C 0.17 2.76 -1.19
C 0.89 1.98 -0.29
H -1.77 -0.98 2.99
H -2.08 -2.74 3.12
H -2.51 -1.83 1.65
H 1.97 -1.57 1.63
H 0.90 -0.94 -2.00
H -0.38 0.46 -3.61
H -0.85 2.83 -3.07
H -0.03 3.80 -0.95
H 1.26 2.38 0.64

Saddle point (Å), 3.09 eV above the start
C -2.03 -1.90 2.47
C -0.76 -1.93 1.85
O -0.13 -3.01 2.19
N -0.18 -0.97 1.05
C 1.10 -1.00 1.04
O 1.84 -0.23 0.26
C 1.16 0.62 -0.63
C 0.76 0.14 -1.86
C 0.15 1.01 -2.75
C -0.06 2.34 -2.40
C 0.35 2.80 -1.16
C 0.97 1.94 -0.26
H -2.55 -0.97 2.64
H -1.12 -2.94 3.01
H -2.66 -2.72 2.14
H 1.71 -1.65 1.66
H 0.93 -0.90 -2.11
H -0.17 0.65 -3.72
H -0.54 3.01 -3.10
H 0.19 3.84 -0.89
H 1.29 2.28 0.71

Product (Å), 0.71 eV from the start
C -2.18 -1.93 1.91
C -0.84 -1.95 1.83
O -0.05 -2.83 2.52
N -0.16 -1.07 1.00
C 1.10 -1.14 0.95
O 1.84 -0.32 0.18
C 1.15 0.61 -0.60
C 0.68 0.23 -1.85
C 0.06 1.19 -2.64
C -0.08 2.49 -2.19
C 0.40 2.85 -0.94
C 1.02 1.91 -0.13
H -2.72 -1.21 1.33
H -0.61 -3.38 3.06
H -2.71 -2.62 2.55
H 1.73 -1.83 1.50
H 0.80 -0.79 -2.18
H -0.31 0.90 -3.62
H -0.57 3.23 -2.82
H 0.29 3.87 -0.58
H 1.41 2.16 0.85

Changing bonds at start, saddle and product (Å; atoms numbered as listed): C1–H14 1.08, 1.48, 2.42; O3–H14 2.55, 1.28, 0.96